Calculated reactions, lowest barriers found (gas phase, electronic energies; reactants and products apart; closed-shell steps only)

CN1CC1OCN=O
  C=NOCN(C)C=O   Ea = 210 ± 2 kJ/mol; ΔE -214 ± 2 kJ/mol
  C=NCCOCN=O   Ea = 254 ± 2 kJ/mol; ΔE -47 ± 2 kJ/mol
  C/N=C(/C)OCN=O   Ea = 269 ± 9 kJ/mol; ΔE -102 ± 2 kJ/mol
  C=NC(C)OCN=O   Ea = 291 ± 9 kJ/mol; ΔE -68 ± 2 kJ/mol

---

BC(=C)C(C)C.FC1CNCO1
  C1COCN1.C=C(BF)C(C)C   Ea = 83 ± 4 kJ/mol; ΔE -179 ± 4 kJ/mol
  B[C@H](C[C@H]1NC[C@@H](F)O1)C(C)C   Ea = 284 ± 4 kJ/mol; ΔE -87 ± 4 kJ/mol
  B[C@H](C[C@@]1(F)CNCO1)C(C)C   Ea = 309 ± 4 kJ/mol; ΔE -107 ± 4 kJ/mol

---

C[C@H]1CS[Si@@H](C)C1
  C=C(C)C[SiH](C)S   Ea = 318 ± 9 kJ/mol; ΔE 56 ± 2 kJ/mol
  C[SiH2]CC(C)C=S   Ea = 324 ± 2 kJ/mol; ΔE 177 ± 2 kJ/mol
  CC(C)C[Si](C)=S   Ea = 335 ± 9 kJ/mol; ΔE 28 ± 2 kJ/mol
  C.CC1C=[SiH]SC1   Ea = 397 ± 2 kJ/mol; ΔE 227 ± 2 kJ/mol

---

CC(=C/N)/C=C(/C)CCF
  C/C(C=N)=C/C(C)CCF   Ea = 139 ± 3 kJ/mol; ΔE 3 ± 3 kJ/mol

---

C=NCCS.O=CC/C=C/O
  O/C=C/C=C\OCNCCS   Ea = 115 ± 3 kJ/mol; ΔE -39 ± 3 kJ/mol
  O/C=C/CCOC/N=C/CS   Ea = 150 ± 3 kJ/mol; ΔE -41 ± 3 kJ/mol
  O=CC/C=C/OCNCCS   Ea = 157 ± 3 kJ/mol; ΔE -64 ± 3 kJ/mol

---

C[C@]1(Br)CC[C@@H]1F
  Br.C=C1CCC1F   Ea = 239 ± 2 kJ/mol; ΔE 110 ± 2 kJ/mol
  Br.CC1=CCC1F   Ea = 241 ± 2 kJ/mol; ΔE 106 ± 2 kJ/mol
  Br.CC1=C(F)CC1   Ea = 243 ± 2 kJ/mol; ΔE 101 ± 2 kJ/mol
  CC1(Br)C=CC1.F   Ea = 279 ± 2 kJ/mol; ΔE 81 ± 2 kJ/mol
  C=C(C)Br.C=CF   Ea = 314 ± 9 kJ/mol; ΔE 110 ± 2 kJ/mol
  C=CC(C)(Br)CF   Ea = 350 ± 2 kJ/mol; ΔE 9 ± 2 kJ/mol

---

CCCC(C)(C)CCF
  C=CC(C)(C)CCC.F   Ea = 255 ± 3 kJ/mol; ΔE 48 ± 3 kJ/mol
  CC(C)=CCF.CCC   Ea = 448 ± 3 kJ/mol; ΔE 88 ± 3 kJ/mol
  CCC=C(C)C.CCF   Ea = 463 ± 3 kJ/mol; ΔE 82 ± 3 kJ/mol
  C=C(C)CCF.CCC   Ea = 468 ± 3 kJ/mol; ΔE 90 ± 3 kJ/mol

---

C=C(C[SiH3])C/C=C/C
  CCC1CC(=C[SiH3])C1   Ea = 245 ± 9 kJ/mol; ΔE 20 ± 2 kJ/mol
  C=C1C[SiH2]C(CC)C1   Ea = 268 ± 2 kJ/mol; ΔE -83 ± 2 kJ/mol
  CC1CC/C(=C\[SiH3])C1   Ea = 270 ± 9 kJ/mol; ΔE -68 ± 2 kJ/mol
  C#CC.C=C(C)C[SiH3]   Ea = 298 ± 2 kJ/mol; ΔE 146 ± 2 kJ/mol

---

NC[C@]12CC[C@H]1O2
  NCC1=[O+][CH-]CC1   Ea = 209 ± 9 kJ/mol; ΔE 84 ± 2 kJ/mol
  N/C=C1\CCC1O   Ea = 260 ± 2 kJ/mol; ΔE -64 ± 2 kJ/mol
  N/C=C1/CCC1O   Ea = 271 ± 2 kJ/mol; ΔE -66 ± 2 kJ/mol
  NCC1=CCC1O   Ea = 278 ± 2 kJ/mol; ΔE -40 ± 2 kJ/mol
  NCC1(O)C=CC1   Ea = 293 ± 2 kJ/mol; ΔE -40 ± 2 kJ/mol

---

CC(=S)C(C)([SiH3])C[SiH2]S
  C[C@H]1S[SiH2][C@@]1(C)C[SiH2]S   Ea = 172 ± 3 kJ/mol; ΔE -92 ± 3 kJ/mol
  C/C([SiH3])=C(\C)S.C=[SiH]S   Ea = 238 ± 3 kJ/mol; ΔE 192 ± 3 kJ/mol
  C=C(S)C(C)([SiH3])C[SiH2]S   Ea = 254 ± 3 kJ/mol; ΔE 37 ± 3 kJ/mol

---

C=NC(S)CS.F/C(S)=C1/CN1
  FC(=S)[C@]1(CN[C@@H](S)CS)CN1   Ea = 33 ± 4 kJ/mol; ΔE -174 ± 4 kJ/mol

---

C=C1NNC(CC)=C1O
  CCc1[nH+][nH]c(C)c1[O-]   Ea = 142 ± 3 kJ/mol; ΔE -4 ± 3 kJ/mol
  C=C(N)C(=O)C(=N)CC   Ea = 207 ± 9 kJ/mol; ΔE -92 ± 3 kJ/mol
  CCC(=N)/C(O)=C1/CN1   Ea = 217 ± 9 kJ/mol; ΔE 38 ± 3 kJ/mol
  C.C=c1[nH][nH]c(=C)c1=O   Ea = 311 ± 3 kJ/mol; ΔE 56 ± 3 kJ/mol